Computed activation energies (gas phase, no zero-point energy)

From C/C(=C\N=O)C/C(P)=C/N
1. CC(/C=N/[O-])CC(=P)C=[NH2+]; Ea = 42.2 ± 2.1 kcal/mol  ([1,4] hydrogen shift)
2. CC1(CN=O)C/C(=C/N)P1; Ea = 50.6 ± 2.1 kcal/mol
3. CC(/C=N/[O-])/C=C(/P)C=[NH2+]; Ea = 56.0 ± 2.1 kcal/mol  ([1,2] hydrogen shift)
4. C=C1C[C@@H](P)[C@H](N)[C@@H]1N=O; Ea = 62.4 ± 0.7 kcal/mol


From C#COC(O)CN
1. C=C=O.NCC=O; Ea = 24.0 ± 0.5 kcal/mol  (loss of ketene)
2. C=C=O.N/C=C/O; Ea = 36.1 ± 0.5 kcal/mol  (loss of ketene)
3. C#CO.NCC=O; Ea = 46.5 ± 0.5 kcal/mol